Calculated relative energies of isomers, kcal/mol (electronic energies, gas phase; best shapes found; ±0.6 kcal/mol)

isomer,energy
C=CC(=N)Br,0.0
C=C(Br)C=N,5.2
Br[C@@]12C[C@@H]1N2,51.1

isomer,energy
CCC(=O)/C=C(/C)CF,0.0
C=C(C)C(F)C(=O)CC,1.8
CC/C(O)=C/C(C)=C/F,8.9
C/C=C(O)/C=C(/C)CF,11.9
C[C@@H]1C(=O)[C@@H]1[C@@H](C)CF,27.1